Isomers, calculated energies in kJ/mol (electronic energies, gas phase; best shapes found; machine-learned potential)

CC1(C)CCC(Br)OC1=O  0
CC(C)(C/C=C\Br)C(=O)O  26 ± 3
CC(C)(C/C=C/Br)C(=O)O  31 ± 3
CC(C)(C=O)CCC(=O)Br  44 ± 3
CC(C)(CCC=O)C(=O)Br  48 ± 3
C=CC(Br)OC(O)=C(C)C  173 ± 3

---

CC=C=C(C)NNC=O  0
CC#CC1(C)NNCO1  48 ± 3
C/C=C1/N2COC1(C)N2  94 ± 3
CC=C=C(C)OCN=N  110 ± 3
CC1=[C-]C2(C)OCN[NH+]12  274 ± 3

---

CB1S[C@](C)(N)[C@@H]1C  0
C/C=C(/N)SB(C)C  14 ± 2
CB(C)C(C)C(N)=S  30 ± 2
CB(C)C(C)C(=N)S  77 ± 2

---

C/C([O-])=C/CC(=O)O  0
C/C(O)=C/C=C(\[O-])O  100 ± 1
[CH2-]/C(O)=C/CC(=O)O  176 ± 1
[CH2-]/C=C(/C)OC(=O)O  219 ± 1

---

C/C([O-])=C/c1ccco1  0
CC(=O)C=C=C/C=C\[O-]  84 ± 2
C=C(O)[CH-]c1ccco1  111 ± 2
C/C(O)=[C-]/c1ccco1  173 ± 2
C/C(O)=C/c1c[c-]co1  176 ± 2
CC1=C[C-]2C=CC(O1)O2  281 ± 2

---

CSC(C)/C=C1\CS1  0
C=C=C(S)C(C)SC  24 ± 2
CSC(C)C#CCS  39 ± 2